Calculated barriers (gas phase, no zero-point energy; closed-shell steps only; machine-learned potential, ±0.7 kcal/mol)

reaction, barrier (kcal/mol)
CSN[C@H]1C[C@]2(CS)ON12>>C/[S+]=N/[C@H]1C[C@@]([O-])(CS)N1,47
CC(F)(CC#N)OP(F)Br>>CC(=O)CC#N.FP(F)Br,45
CC(F)(CC#N)OP(F)Br>>C/C(F)=C\C#N.OP(F)Br,55
CC(F)(CC#N)OP(F)Br>>C/C(=C\C#N)OP(F)Br.F,56
CC(F)(CC#N)OP(F)Br>>C=C(F)CC#N.OP(F)Br,63
CC(F)(CC#N)OP(F)Br>>C=C(CC#N)OP(F)Br.F,63
CC(F)(CC#N)OP(F)Br>>CC1(F)C[C]N=[P+](F)O1.[Br-],65
CC(F)(CC#N)OP(F)Br>>C=C=NP(F)Br.CC(=O)F,71
C=C1C(=S)C(O)=C(S)C1C>>C=C1C(S)=C(O)C(=S)C1C,61
C=C1C(=S)C(O)=C(S)C1C>>CC1=C([S-])C(=[OH+])C(=S)C1C,62
C=C1C(=S)C(O)=C(S)C1C>>C[C@H]1[C@@]2(C)C(=S)C(=O)[C@@]12S,91